Isomers, calculated energies in kcal/mol (electronic energies, gas phase; best shapes found; from a machine-learned potential)

C[C@H]1S[C@H]2C[C@]1(C)PO2  0
CC1=C(C)SC(OP)C1  12 ± 1
CC(=S)C(C)(P)CC=O  29 ± 1
CC(=S)C(C)/C=C\OP  33 ± 1
CC(=S)C(C)/C=C/OP  34 ± 1
C=C=C(C)CC(S)OP  50 ± 1
CC1=C(C)[SH+]C(OP)[CH-]1  73 ± 1

C=C(C(C)=O)c1ccc(F)cc1  0
C/C(=C\C=O)c1ccc(F)cc1  3 ± 1
C=C(CC=O)c1ccc(F)cc1  7 ± 1
C=C(c1ccc(F)cc1)C1CO1  29 ± 1

O=C([O-])CC/C=C\O  0
O=C([O-])CCC1CO1  25 ± 1
C=CCCC(=O)O[O-]  86 ± 1
C=CC/C=C(\[O-])OO  91 ± 1
C=CCCC1([O-])OO1  94 ± 1
[O-][C@]12CC[C@H]1COO2  106 ± 1

C=C/C([SiH3])=C(\C=C)CP  0
C=C1C([SiH3])=C(CP)C1C  1 ± 1
C=C=C([SiH3])/C(=C\C)CP  8 ± 1
C=CC1(CP)C(C)=C1[SiH3]  21 ± 1

C=C(O)CC(C)=O  0
OC1=CC(O)CC1  0
C=C(O)CC(=C)O  12 ± 1
CC1(O)C=C(O)C1  20 ± 1

CC1=C(C=N)CN1  0
C=C1NC/C1=C/N  1 ± 1
C#C/C(=C\N)CN  4 ± 1
N/C=C1/CN2CC12  20 ± 1
C=C([NH-])C(=C)C=[NH2+]  35 ± 2
C=C1[NH2+]C/C1=C/[NH-]  41 ± 1
C=C1[N-]CC1C=[NH2+]  53 ± 2

CC/N=C1/CSC1CC  0
CC/C=C(/C=S)NCC  5 ± 1
CCNC1=CSC1CC  6 ± 1

C=C(/C=C/C)CC=O  0
C=C(/C=C\C)CC=O  5 ± 1
CC=C=C(C=O)CC  9 ± 1
CC=C=C1CCOC1  19 ± 1
C=CC#CCCOC  37 ± 1

C=C(CC)C(C)=O  0
CC/C(C)=C/C=O  4 ± 1
C=C(CC)CC=O  9 ± 1
C=C(CC)C1CO1  30 ± 1
C=C1[C@H](C)[C@H]1CO  36 ± 1

C=C1OO[SiH3-]O1  0
[O-]/C(=C\[SiH3])OO  20 ± 1
O=C(C[SiH3])O[O-]  26 ± 1